Lowest calculated barriers found (gas phase, electronic energies; reactants and products apart; machine-learned potential, ±3 kJ/mol)

Reactant: N#CN=C=C(CPN)ON
Product: N#C/N=C/C1(ON)CP1N
Reaction energy: -107 kJ/mol
Barrier: 87 kJ/mol

Reactant: N#CN=C=C(CPN)ON
Product: C=C(/C=N\C#N)ON.N=P
Reaction energy: 57 kJ/mol
Barrier: 119 kJ/mol


Reactant: CN(O)C1(CBr)NO1
Product: C/[N+](O)=C(\CBr)O[NH-]
Reaction energy: 133 kJ/mol
Barrier: 157 kJ/mol

Reactant: CN(O)C1(CBr)NO1
Product: C=NC1(CBr)NO1.O
Reaction energy: -101 kJ/mol
Barrier: 258 kJ/mol

Reactant: CN(O)C1(CBr)NO1
Product: C=NC(O)(CBr)ON
Reaction energy: -181 kJ/mol
Barrier: 281 kJ/mol


Reactant: C=C(OC)C(N)=C=C(C)C
Product: COC1=C(N)C(=C(C)C)C1
Reaction energy: -25 kJ/mol
Barrier: 142 kJ/mol

Reactant: C=C(OC)C(N)=C=C(C)C
Product: C=C(C)C1=C(N)C1(C)OC
Reaction energy: 53 kJ/mol
Barrier: 207 kJ/mol

Reactant: C=C(OC)C(N)=C=C(C)C
Product: C=C([O-])C(=[NH2+])C(C)=C(C)C
Reaction energy: -58 kJ/mol
Barrier: 279 kJ/mol


Reactant: NN1C=CO1.O=C1C2OP12
Product: O=C(NN1C=CO1)C1OP1
Reaction energy: -198 kJ/mol
Barrier: 123 kJ/mol